Calculated reaction path (gas phase, electronic energies; machine-learned potential, ±0.04 eV)

CC(=O)[O-].CS(=O)(=O)CC(=O)O → CC(=O)O.CS(=O)([O-])=CC(=O)O (hydrogen transfer between molecules)

Reactant (Å):
C 0.280 1.166 -0.700
C -0.084 2.202 -1.718
O 0.693 2.852 -2.372
O -1.419 2.335 -1.853
S 0.413 1.904 0.923
C 0.266 0.495 1.960
O 1.730 2.461 1.081
O -0.719 2.768 1.128
H 1.249 0.728 -0.920
H -0.464 0.362 -0.613
H -1.541 3.049 -2.489
H -0.734 0.088 1.839
H 0.456 0.854 2.969
H 0.988 -0.250 1.625
C -0.275 -3.698 -0.264
C -0.060 -2.189 -0.087
O -1.105 -1.487 -0.084
O 1.121 -1.786 0.044
H -0.903 -4.068 0.546
H 0.672 -4.234 -0.272
H -0.811 -3.880 -1.196

Transition state (Å), 0.41 eV above it:
C -0.254 1.292 -0.411
C 0.121 1.950 -1.648
O 1.099 2.610 -1.923
O -0.799 1.670 -2.636
S 0.295 1.989 1.078
C 0.124 0.617 2.184
O 1.693 2.326 1.025
O -0.624 3.001 1.553
H 0.222 -0.070 -0.498
H -1.325 1.125 -0.336
H -0.412 2.077 -3.421
H -0.872 0.195 2.088
H 0.296 1.015 3.181
H 0.868 -0.131 1.922
C 0.038 -3.486 -0.502
C -0.290 -2.044 -0.158
O -1.295 -1.773 0.488
O 0.569 -1.192 -0.628
H -0.359 -4.148 0.263
H 1.109 -3.626 -0.620
H -0.445 -3.726 -1.450

Product (Å), at 0.16 eV:
C -0.163 1.543 -0.588
C 0.941 1.318 -1.450
O 2.124 1.152 -1.167
O 0.565 1.197 -2.775
S 0.113 2.268 0.936
C 1.038 1.070 1.850
O 0.952 3.447 0.875
O -1.177 2.424 1.576
H -0.706 -0.250 -0.518
H -1.094 1.875 -1.026
H 1.391 0.958 -3.207
H 0.435 0.175 1.972
H 1.273 1.534 2.805
H 1.941 0.862 1.281
C -1.288 -3.451 -0.328
C -0.933 -2.068 0.161
O -0.584 -1.848 1.299
O -1.023 -1.169 -0.802
H -1.678 -4.040 0.496
H -0.375 -3.923 -0.691
H -1.998 -3.408 -1.150

Bond lengths, start to saddle to product (Å; atoms in order): C1–H9 1.09, 1.45, 1.87; H9–O18 2.70, 1.18, 1.01